Calculated reaction energies (gas phase, electronic energies; products apart; closed-shell steps only; ±0.6 kcal/mol)

O=C(O)NC(F)CS
→ OC1(O)NC(F)CS1: reaction energy +21.3 kcal/mol
→ NC(F)CS.O=C=O: reaction energy +0.8 kcal/mol
→ OC(O)=NC(F)CS: reaction energy +19.6 kcal/mol
→ F.O=C(O)N/C=C/S: reaction energy +18.2 kcal/mol
→ F.O=C(O)/N=C\CS: reaction energy +27.3 kcal/mol
→ F.O=C(O)/N=C/CS: reaction energy +24.4 kcal/mol
→ O.O=C=NC(F)CS: reaction energy +26.5 kcal/mol
→ F/C=C\S.N=C(O)O: reaction energy +44.5 kcal/mol
→ C=S.O=C(O)NCF: reaction energy +31.4 kcal/mol


CC1=COPCC1(C)C
→ C=P.CC(C)=C(C)C=O: reaction energy +43.5 kcal/mol
→ CC(C=O)C(C)(C)C=P: reaction energy +24.3 kcal/mol
→ C=C(C)C(C)(C)CP=O: reaction energy +6.0 kcal/mol